Calculated barriers (gas phase, no zero-point energy; from a machine-learned potential, ±0.7 kcal/mol)

reaction, barrier (kcal/mol)
N=C1OC[C@]2(S)CB[C@]12O>>C=C1C[BH-]2OC(=N)C2(O)[SH+]1  49.9
N=C1OC[C@]2(S)CB[C@]12O>>N=C1OCC(=S)C[BH-]=C1[OH2+]  50.5
N=C1OC[C@]2(S)CB[C@]12O>>C[C@@]1(S)COC(=N)[C@@]12BO2  52.2
N=C1OC[C@]2(S)CB[C@]12O>>CBC1(O)C(=N)OCC1=S  68.1